Computed reactions, easiest found (electronic energies, gas phase; products apart; closed-shell steps only; from a machine-learned potential)

# C[CH+]CC(C)C
* C[C+](C)C(C)C, ΔE = -11.0 ± 0.2 kcal/mol, barrier 22.5 ± 0.2 kcal/mol

# CC(C)(C)C(=S)/C=C\N
* CC(C)(C)/C(S)=C/C=N, ΔE = +9.3 ± 0.6 kcal/mol, barrier 39.5 ± 0.6 kcal/mol

# C#CC(=O)N1CP1C
* C=NP(C)C=C=C=O, ΔE = +3.4 ± 0.6 kcal/mol, barrier 38.4 ± 0.6 kcal/mol
* C#C/C(O)=N/CP=C, ΔE = +17.0 ± 0.6 kcal/mol, barrier 38.5 ± 0.6 kcal/mol
* C/P=[N+]1/CC=C=C1[O-], ΔE = +18.4 ± 2.1 kcal/mol, barrier 45.4 ± 0.6 kcal/mol
* C#C/C(O)=N\CP=C, ΔE = +14.0 ± 0.6 kcal/mol, barrier 47.3 ± 0.6 kcal/mol
* C#CC(=O)NCP=C, ΔE = +2.6 ± 0.6 kcal/mol, barrier 57.6 ± 0.6 kcal/mol
* C=C=C=O.CP1C=N1, ΔE = +39.2 ± 0.6 kcal/mol, barrier 59.2 ± 0.6 kcal/mol
* CP1C=C2C(=O)N2C1, ΔE = +8.8 ± 0.6 kcal/mol, barrier 60.6 ± 2.1 kcal/mol
* C#C[C@@]1(O)[C@H]2N1P2C, ΔE = +33.6 ± 0.6 kcal/mol, barrier 76.5 ± 0.6 kcal/mol

# C[CH+]CCCl
* CC1CC[Cl+]1, ΔE = -6.5 ± 0.3 kcal/mol, barrier 0.6 ± 0.3 kcal/mol
* CCC[CH+]Cl, ΔE = +0.1 ± 0.3 kcal/mol, barrier 9.0 ± 0.3 kcal/mol
* C[C+](C)CCl, ΔE = -10.0 ± 0.3 kcal/mol, barrier 20.5 ± 0.3 kcal/mol

# C=C1SC(=O)OC(Cl)=C1F
* C=C=C(F)C(=O)Cl.O=C=S, ΔE = +6.8 ± 0.7 kcal/mol, barrier 40.2 ± 0.7 kcal/mol
* O=C1CC(=S)C(F)=C(Cl)O1, ΔE = -5.1 ± 0.7 kcal/mol, barrier 68.5 ± 0.7 kcal/mol
* O=C1OC2(Cl)CC(=C2F)S1, ΔE = +45.7 ± 0.7 kcal/mol, barrier 70.7 ± 0.8 kcal/mol
* FC1=C(Cl)O[C@@]23OC[C@]12S3, ΔE = +57.5 ± 0.7 kcal/mol, barrier 91.3 ± 0.7 kcal/mol

# O/N=C\S
* N=C=S.O, ΔE = -32.9 ± 0.3 kcal/mol, barrier 34.5 ± 0.3 kcal/mol
* ON[C]S, ΔE = +34.3 ± 0.3 kcal/mol, barrier 70.2 ± 0.3 kcal/mol
* C#N.OS, ΔE = -1.5 ± 0.3 kcal/mol, barrier 84.8 ± 2.0 kcal/mol

# C=C1N[C@@]1(C(C)C)[C@@H](C)[SiH3]
* C=C=N[C@H](C(C)C)[C@@H](C)[SiH3], ΔE = -12.2 ± 0.7 kcal/mol, barrier 57.3 ± 0.7 kcal/mol
* C=C/N=C(/C(C)C)C(C)[SiH3], ΔE = -19.4 ± 0.7 kcal/mol, barrier 69.9 ± 0.7 kcal/mol

# OC1=C(C=S)CCOC1
* O=C1COCC/C1=C/S, ΔE = +2.0 ± 0.6 kcal/mol, barrier 5.8 ± 0.6 kcal/mol
* OC1=COCC/C1=C/S, ΔE = +11.1 ± 0.6 kcal/mol, barrier 57.8 ± 0.7 kcal/mol
* C=C/C(C=S)=C(/O)CO, ΔE = +12.8 ± 0.6 kcal/mol, barrier 77.0 ± 0.6 kcal/mol